Computed reactions, easiest found (gas phase, no zero-point energy; products apart; machine-learned potential)

reaction, barrier, reaction energy (eV)
O=C=C(Cl)C1C=N1 >> O=C1N=CC=C1Cl  0.99 ± 0.09  -2.14 ± 0.02
O=C=C(Cl)C1C=N1 >> N#C/C=C(/Cl)C=O  1.06 ± 0.09  -2.07 ± 0.02
O=C=C(Cl)C1C=N1 >> [O-]C1=C(Cl)C2C=[N+]12  1.17 ± 0.02  1.13 ± 0.02
O=C=C(Cl)C1C=N1 >> O=C1C=NC=C1Cl  1.46 ± 0.02  -1.75 ± 0.02
O=C=C(Cl)C1C=N1 >> [C-]#[N+]CC(Cl)=C=O  1.86 ± 0.02  -0.77 ± 0.02
O=C=C(Cl)C1C=N1 >> ClC#COC1C=N1  2.62 ± 0.02  1.73 ± 0.02
C=CNC1=NCNC1=S >> C=CNC1=NCN=C1S  2.01 ± 0.03  0.56 ± 0.03
C=CNC1=NCNC1=S >> C=C[N-]C1=NC[NH+]=C1S  2.42 ± 0.03  2.27 ± 0.03
C=CNC1=NCNC1=S >> C/C=[NH+]\c1nc[nH]c1[S-]  3.07 ± 0.03  0.29 ± 0.03
C=CNC1=NCNC1=S >> C=CNc1nc[nH]c1S  3.37 ± 0.03  0.33 ± 0.03
C=CNC1=NCNC1=S >> C/C=N\C1=NCNC1=S  3.57 ± 0.03  0.33 ± 0.03
C=CNC1=NCNC1=S >> C=CNC1=[NH+]CN=C1[S-]  3.91 ± 0.03  0.78 ± 0.03
C=CNC1=NCNC1=S >> N=CCSC1=C=NCN1  4.23 ± 0.03  3.24 ± 0.03
C=CNC1=NCNC1=S >> C=CNC1=NC=[NH+]C1[S-]  4.28 ± 0.03  1.02 ± 0.03
OC1ON[SiH2]O1 >> O=CON[SiH2]O  1.33 ± 0.02  -0.58 ± 0.02
OC1ON[SiH2]O1 >> O=CO[SiH2]NO  1.63 ± 0.02  -0.37 ± 0.02
OC1ON[SiH2]O1 >> N[SiH2]OC(=O)O  2.91 ± 0.02  -3.13 ± 0.02
C[C@H]1C=C(CN)N[C@@H]2[C@H](S)[C@@H]21 >> C=S.CC1C=CNC(CN)=C1  2.19 ± 0.03  0.62 ± 0.03